Calculated reaction path (gas phase, no zero-point energy; machine-learned potential, ±0.6 kcal/mol)

C=C=NO/C=C(/C)CC → C=C=NC(C)(C=O)CC ([1,3] shift of a group)

Start (Å)
C 1.151 -3.835 1.818
C 1.320 -2.609 1.396
N 1.627 -1.479 1.004
O 0.497 -0.656 0.759
C 0.928 0.547 0.237
C 0.115 1.381 -0.412
C 0.657 2.722 -0.817
C -1.336 1.143 -0.742
C -1.778 -0.298 -0.972
H 1.058 -4.646 1.112
H 1.092 -4.044 2.876
H 1.966 0.766 0.438
H 0.593 2.854 -1.898
H 1.695 2.846 -0.515
H 0.073 3.524 -0.361
H -1.550 1.720 -1.647
H -1.952 1.597 0.040
H -1.761 -0.882 -0.057
H -2.792 -0.312 -1.369
H -1.126 -0.790 -1.692

Saddle point (Å), 10 kcal/mol above the start
C 0.331 -3.733 1.186
C 1.048 -2.641 0.926
N 1.727 -1.680 0.668
O 0.722 -0.252 1.320
C 1.081 0.809 0.640
C 0.251 1.451 -0.227
C 0.667 2.781 -0.769
C -1.119 0.978 -0.624
C -1.331 -0.529 -0.740
H -0.384 -4.093 0.463
H 0.478 -4.269 2.110
H 2.074 1.214 0.834
H 0.682 2.757 -1.860
H 1.652 3.074 -0.412
H -0.048 3.556 -0.480
H -1.348 1.444 -1.586
H -1.847 1.398 0.079
H -1.315 -1.011 0.233
H -2.292 -0.727 -1.213
H -0.550 -0.981 -1.350

Product (Å), -48 kcal/mol from the start
C 0.802 -2.479 1.952
C 0.850 -1.591 0.987
N 0.941 -0.825 0.039
O -0.809 1.583 1.895
C 0.151 1.027 1.429
C 0.230 0.472 0.014
C 1.084 1.442 -0.796
C -1.166 0.275 -0.567
C -1.180 -0.258 -1.991
H 0.032 -3.234 1.947
H 1.525 -2.454 2.751
H 1.082 0.908 2.015
H 1.306 1.011 -1.770
H 2.031 1.633 -0.291
H 0.559 2.387 -0.929
H -1.679 1.236 -0.512
H -1.709 -0.402 0.095
H -0.654 -1.209 -2.063
H -2.206 -0.412 -2.321
H -0.714 0.438 -2.686

Bond lengths, start to saddle to product (Å; atoms in order): N3-O4 1.42, 1.86, 3.51; N3-C6 3.53, 3.58, 1.48